Computed barriers for different R in [R]C1C=CCC1 with dimethylamine (addition) (gas phase, electronic energies; relative to separate molecules; lowest routes found; machine-learned potential, ±0.7 kcal/mol)

R = amino: CNC.NC1C=CCC1 → CN(C)[C@@H]1CCC[C@H]1N

| R | barrier (kcal/mol) | reaction energy (kcal/mol) |
|---|---|---|
| carboxymethyl | 53.0 | -18.7 |
| cyano | 48.2 | -20.1 |
| H | 47.9 | -19.1 |
| amino | 48.4 | -19.4 |
| oxiranyl | 47.4 | -19.1 |
| methoxy | 52.4 | -20.1 |